Easiest reactions found, calculated (gas phase, no zero-point energy; relative to separate molecules)

C#C/C(P)=C/C.NC[SiH2]O
- C=C=C(P)[C@H](C)[Si@H](O)CN: barrier 37.4 ± 0.7 kcal/mol, ΔE -32.8 ± 0.7 kcal/mol
- C=C(/C(P)=C/C)[SiH](O)CN: barrier 38.6 ± 0.7 kcal/mol, ΔE -46.2 ± 0.7 kcal/mol
- C#CC(P)(CC)O[SiH2]CN: barrier 56.4 ± 0.7 kcal/mol, ΔE -6.0 ± 0.7 kcal/mol
- C/C=C(P)/C=C/O[SiH2]CN: barrier 57.6 ± 0.7 kcal/mol, ΔE -28.8 ± 0.7 kcal/mol
- CCC(P)=C=CO[SiH2]CN: barrier 59.9 ± 0.7 kcal/mol, ΔE -11.2 ± 0.7 kcal/mol

O=C[C@H]1C[C@H]1CCl
- O/C=C\C/C=C/Cl: barrier 38.1 ± 0.5 kcal/mol, ΔE 5.7 ± 0.5 kcal/mol
- O/C=C\C/C=C\Cl: barrier 40.1 ± 0.5 kcal/mol, ΔE 4.1 ± 0.5 kcal/mol
- O/C=C\C=C/CCl: barrier 61.1 ± 2.1 kcal/mol, ΔE 2.1 ± 0.5 kcal/mol

NC1=C2C=CC2C1
- C=C(N)C1=CC=C1: barrier 26.9 ± 0.6 kcal/mol, ΔE -5.5 ± 0.5 kcal/mol
- NC1=C=CC=CC1: barrier 27.2 ± 0.5 kcal/mol, ΔE -27.5 ± 0.5 kcal/mol
- NC1=CC2CC=C12: barrier 40.4 ± 0.6 kcal/mol, ΔE 1.8 ± 0.5 kcal/mol
- N=C1CC2CC=C12: barrier 54.5 ± 0.5 kcal/mol, ΔE -8.5 ± 0.5 kcal/mol
- N[C@]12C[C@]13CC=C32: barrier 67.0 ± 0.6 kcal/mol, ΔE 45.8 ± 0.5 kcal/mol